Calculated reactions (gas phase, electronic energies; products apart; closed-shell steps only; machine-learned potential)

CC(=C(N)C(C(C)O)=[O:2])[CH3:1]>>CC(/C(N)=C(/C(C)O)[OH:2])=[CH2:1]
broken C1-H3; formed O2-H3
barrier 36 ± 1 kcal/mol   reaction energy 13 ± 1 kcal/mol

CC(C(=O)[C:2](N)=[C:1](C)C)[OH:3]>>C[C@@H]1C(=O)[C@:2](N)([CH:1](C)C)[O:3]1
broken O3-H4; formed C1-H4, C2-O3
barrier 51 ± 1 kcal/mol   reaction energy 7 ± 1 kcal/mol

C[C:1](C)=C(N)C(=O)[CH:2](C)O>>C[CH:1](C)C(=[NH2+])/C([O-])=[C:2](\C)O
broken C2-H3; formed C1-H3
barrier 52 ± 1 kcal/mol   reaction energy 8 ± 1 kcal/mol

CC(C)=C(N)C(=[O:1])[CH:2](C)O>>CC(C)=C(N)/C([OH:1])=[C:2](/C)O
broken C2-H3; formed O1-H3
barrier 70 ± 1 kcal/mol   reaction energy 9 ± 1 kcal/mol

CC(C)=C(N)C(=O)[CH:1]([CH3:2])[OH:3]>>CC(C)=C(N)C(=O)[CH:1]=[CH2:2].[OH2:3]
broken C1-O3, C2-H4; formed O3-H4
barrier 76 ± 1 kcal/mol   reaction energy 14 ± 1 kcal/mol

CC(C)=C(N)[C:1](=O)[CH:2](C)[OH:3]>>CC(C)=C(N)[CH:1]=O.C[CH:2]=[O:3]
broken C1-C2, O3-H4; formed C1-H4
barrier 100 ± 1 kcal/mol   reaction energy 15 ± 1 kcal/mol


C=[N:1][CH:2](N)N(CCO)[OH:3]>>C=[NH:1].N/[CH:2]=[N+](/CCO)[O-:3]
broken N1-C2, O3-H4; formed N1-H4
barrier 49 ± 1 kcal/mol   reaction energy 13 ± 1 kcal/mol

N[CH:2](N=[CH2:1])[N:3](CCO)[OH:4]>>N/[CH:2]=N/[CH3:1].OCC[N:3]=[O:4]
broken C2-N3, O4-H5; formed C1-H5
barrier 51 ± 1 kcal/mol   reaction energy 18 ± 1 kcal/mol

C=NC(N)[N:1]([OH:2])[CH2:3]CO>>C=NC(N)/[N:1]=[CH:3]/CO.[OH2:2]
broken N1-O2, C3-H4; formed O2-H4
barrier 62 ± 1 kcal/mol   reaction energy -23 ± 1 kcal/mol

C=NC(N)[N:1]([OH:2])[CH2:3]CO>>C=NC(N)/[N:1]=[CH:3]\CO.[OH2:2]
broken N1-O2, C3-H4; formed O2-H4
barrier 68 ± 1 kcal/mol   reaction energy -20 ± 1 kcal/mol

C=NC(N)N(O)[CH2:1][CH2:2][OH:3]>>C=NC(N)N(O)[CH:1]=[CH2:2].[OH2:3]
broken C1-H4, C2-O3; formed O3-H4
barrier 71 ± 1 kcal/mol   reaction energy 11 ± 1 kcal/mol


CC[N:1]1[CH2:2][C@:3]2(C)CC[C@H:4]12>>CC/[N:1]=[CH:4]/CC[C:3](C)=[CH2:2]
broken N1-C2, C3-C4
barrier 59 ± 2 kcal/mol   reaction energy -19 ± 1 kcal/mol

C[C@]12CC[C@H:3]1[N:2]([CH2:1]C)C2>>CC1(C/[N:2]=[CH:1]/C)CC[CH2:3]1
broken C1-H4, N2-C3; formed C3-H4
barrier 61 ± 2 kcal/mol   reaction energy -15 ± 1 kcal/mol

CC[N:1]1[CH2:2][C@@:3]2(C)CC[C@@H:4]12>>CC[N:1]=[CH2:2].C[C:3]1=[CH:4]CC1
broken N1-C4, C2-C3
barrier 63 ± 2 kcal/mol   reaction energy 16 ± 1 kcal/mol